[1,3] hydrogen shift, calculated barrier and reaction energy (electronic energies, gas phase; closed-shell steps only; machine-learned potential, ±0.6 kcal/mol)

barrier, reaction energy in kcal/mol
C[BH-](C)/[NH+]=C\C[Si](C)(C)C → CB(C)NCC[Si](C)(C)C: 31.3, -30.4
C=C(S)[C@H]1[SiH2]OC[C@H]1C → CC(=S)[C@H]1[SiH2]OC[C@H]1C: 52.5, -6.3
C=NCOC(=C)N → C=NCOC(C)=N: 57.9, -12.2
CC/C=C(/NC)SC → CCC/C(=N/C)SC: 58.7, -6.4
CC(=S)C1CN1C → C/C(S)=C1/CN1C: 62.9, +13.0
N#CCC(=O)/C=C(\[O-])CCl → N#CCC(=O)C/C([O-])=C/Cl: 63.4, +16.3
CC#C/N=C(\C)CC → CC#CN/C(C)=C/C: 67.9, +7.3
CO[C@H](N)[C@](C)(O)/C(N)=C\O → CO[C@H](N)[C@](C)(O)/C([NH3+])=[C-]\O: 69.9, +63.7
CC/C=N/C(C)C(C)=O → CC/C=N/C(C)=C(\C)O: 70.0, +6.8
C/C=N/C(C)(C)C(C)O → C=CNC(C)(C)C(C)O: 70.7, +6.8